Easiest computed reactions found for N#Cc1ccc(C2CS2)cc1, by partner (gas phase, no zero-point energy; relative to separate molecules; machine-learned potential, ±1 kcal/mol)

ozone: N#CC1=C[C@@H]2OOO[C@]2([C@H]2CS2)C=C1, barrier 13 kcal/mol, ΔE -21 kcal/mol
hydrogen bromide: N#Cc1ccc(C(Br)CS)cc1, barrier 33 kcal/mol, ΔE -16 kcal/mol
methyl vinyl ether: CO[C@@H]1C[C@@H]2C=C(C#N)[C@H]1C=C2[C@@H]1CS1, barrier 38 kcal/mol, ΔE 0 kcal/mol
borane: B[C@]1(C#N)C=C[C@@H]([C@@H]2CS2)C=C1, barrier 38 kcal/mol, ΔE 3 kcal/mol
hydroxyborane: N#CC1=CC[C@@](BO)([C@H]2CS2)C=C1, barrier 39 kcal/mol, ΔE 3 kcal/mol